Isomers by computed energy, kcal/mol (gas phase, electronic energies; best shapes found; ±0.6 kcal/mol)

CC/C(C)=C(\N)CBr < CCCC/C(N)=C/Br < C=C(CC)C(N)CBr < CC[C@H]1C[C@]1(N)CBr < CC[C@H]1C[C@]1([NH3+])[CH-]Br < CC[C@H]1[CH-][C@]1([NH3+])CBr
0.0, 0.4, 6.0, 9.2, 75.1, 79.4

C[SiH](C)NN(F)N=O < C[SiH](C)/[N+](=N\O)[N-]F < C[SiH](C)N1N(O)N1F
0.0, 11.3, 27.4